Calculated relative energies of isomers, kcal/mol (gas phase, no zero-point energy; best shapes found; ±0.6 kcal/mol)

| isomer | energy |
|---|---|
| C/N=C/C(N)CC#N | 0.0 |
| CN/C=C(/N)CC#N | 5.5 |
| C/N=C/C1CC(=N)N1 | 14.9 |
| C/N=[C-]/C([NH3+])CC#N | 64.3 |

| isomer | energy |
|---|---|
| CCN1CC1(C=O)CC | 0.0 |
| CCC1=CON(CC)C1 | 20.5 |
| CCC1=C[OH+]N(CC)[CH-]1 | 101.5 |

| isomer | energy |
|---|---|
| C=C(C)/C(O)=C(\C)C=S | 0.0 |
| C=C(C)C(=O)/C(C)=C\S | 1.8 |
| C=C(C)[C@]1(O)C[C@@H]1C=S | 21.4 |

| isomer | energy |
|---|---|
| N=CC(=S)CCCN | 0.0 |
| NC[C@H]1CC(=S)[C@H]1N | 5.4 |
| C[C@H](CN)[C@@H]1NC1=S | 14.2 |

| isomer | energy |
|---|---|
| CCC(=S)/C=C(/N)NC | 0.0 |
| CC/C(=C/C(=N)N)SC | 8.0 |
| CC/C(S)=C/C(N)=N/C | 8.2 |
| CCC(=S)CC(=N)NC | 9.2 |

| isomer | energy |
|---|---|
| CC(Cl)SC(=O)F | 0.0 |
| CC(Cl)OC(F)=S | 15.0 |
| CC(Cl)C(=O)SF | 20.6 |